Isomers, calculated energies in kJ/mol (electronic energies, gas phase; best shapes found; machine-learned potential)

| isomer | energy |
|---|---|
| N#CN1NPC1Br | 0 |
| N#C[NH+]1N[P-]C1Br | 211 ± 2 |
| N#CN1[NH2+]P[C-]1Br | 261 ± 2 |

| isomer | energy |
|---|---|
| O=C/C=C(\O)[SiH3] | 0 |
| O=C([SiH3])/C=C/O | 46 ± 2 |
| OC1C=C([SiH3])O1 | 125 ± 2 |
| OC1=[O+][C-]([SiH3])C1 | 303 ± 9 |

| isomer | energy |
|---|---|
| CCC(C)C1=NCC=C1C | 0 |
| CC1=C2C(C)CCN2CC1 | 6 ± 3 |
| C[C@@H]1CCN2CC[C@@H]3C[C@]312 | 68 ± 3 |
| C[C@@H]1CCN2C[C@@H]3[C@@H](C)[C@@]132 | 165 ± 3 |
| CC1=C2C(C)CC[NH+]2C[CH-]1 | 208 ± 3 |

| isomer | energy |
|---|---|
| C=C(SC)/C(C)=C\CCl | 0 |
| C/C=C(C)\C(=C\Cl)SC | 1 ± 3 |
| C=C/C(C)=C(\CCl)SC | 6 ± 3 |
| CSC1(CCl)CC=C1C | 28 ± 3 |
| C=[S+][C-](CCl)/C(C)=C/C | 123 ± 3 |

| isomer | energy |
|---|---|
| O=C(F)CC1(F)N=C1S | 0 |
| FC1=CC(F)ONC1=S | 100 ± 3 |
| FC1=CC(F)ON=C1S | 103 ± 3 |
| FC1=CC(F)=C(S)NO1 | 169 ± 3 |
| FC1=C[C@@]2(F)[C@H](S)N2O1 | 215 ± 3 |

| isomer | energy |
|---|---|
| C=C=C(C)OSF | 0 |
| FSOC=C1CC1 | 22 ± 2 |
| CCC#COSF | 53 ± 2 |
| CCC(F)=C=[O+][S-] | 144 ± 9 |

| isomer | energy |
|---|---|
| C/C=C/C(Cl)=C/S | 0 |
| CC/C=C(/Cl)C=S | 18 ± 2 |
| C[C@@H]1C[C@@]2(Cl)S[C@@H]12 | 44 ± 2 |
| C[C@@H]1C=C(Cl)[C@H]1S | 47 ± 2 |

| isomer | energy |
|---|---|
| CNP(Cl)CCC#N | 0 |
| C=C1C[NH+](C)P(Cl)[N-]1 | 90 ± 2 |
| CNP(Cl)N=C1CC1 | 136 ± 2 |

| isomer | energy |
|---|---|
| CN/N=N/CSC | 0 |
| C/N=N/NCSC | 3 ± 2 |
| CNN/N=C/SC | 44 ± 2 |
| C=NN(NC)SC | 99 ± 2 |

| isomer | energy |
|---|---|
| O[C@@H]1COC[C@H]1OCF | 0 |
| O=CCOCCOCF | 48 ± 3 |
| COCC(C=O)OCF | 49 ± 3 |